Isomers, calculated energies in kJ/mol (gas phase, electronic energies; best shapes found; from a machine-learned potential)

isomer,energy
NN/C(S)=C\C=O,0
NN/C(S)=C/C=O,9 ± 2
NN1C(=S)CC1O,10 ± 2
N/N=C(S)/C=C/O,20 ± 2
[NH2+]=N/C([S-])=C/CO,108 ± 2
NN1C(S)=CC1O,117 ± 2

isomer,energy
CC1(C)NC(O)(O)C(=S)O1,0
CC(C)(N)OC(=S)C(=O)O,2 ± 3
CC1(C)NSC(=C(O)O)O1,122 ± 3

isomer,energy
C=C1[OH+]C(C)(C)C1(C)O,0
C#CC(C)(O)C(C)(C)[OH2+],21 ± 2
C=C1[OH+]C1(C)C(C)(C)O,31 ± 2
C#CC(C)([OH2+])C(C)(C)O,34 ± 2

isomer,energy
CC(C)=C1COP(C)C1,0
CPCC(C=O)=C(C)C,55 ± 3
C=C(C)/C(=C\O)CPC,103 ± 3

isomer,energy
C=C1OC=NCC1CC,0
C=C=C(CC)C/N=C\O,107 ± 3
C=NC1C/C(=C\CC)O1,109 ± 3
C=NCOC(=C)/C=C/C,110 ± 3

isomer,energy
CC(=O)C(=C=O)B(O)S,0
CC(=C=C=O)OB(O)S,61 ± 3
CC(=O)C#COB(O)S,110 ± 3